Addition, calculated (gas phase, no zero-point energy; relative to separate molecules; from a machine-learned potential)

(barrier, reaction energy; kcal/mol)
C[SiH](C)O.OC1=NN=CC1 → C[Si](C)(O)[C@@H]1C[C@@H](O)N=N1: 33.5 ± 0.8, -18.0 ± 0.7
CC(O)(F)CF.CCC(C)=O → CC[C@@](C)(O)O[C@@](C)(F)CF: 39.7 ± 0.8, -5.5 ± 0.8
C=C1COC1C.O=CPF → C[C@@H]1OC[C@@H]1CC(=O)PF: 40.2 ± 0.7, -33.9 ± 0.7
CCOC(=O)O.Fc1c(Cl)nnp1S → O=C(O)OCCC1(F)C(Cl)=NNP1S: 45.6 ± 2.2, -36.2 ± 1.0
CC(=O)C(=O)F.FC1=CC(Cl)O1 → C[C@@](O)(C(=O)F)[C@@]1(F)C=C(Cl)O1: 46.3 ± 0.8, -20.2 ± 0.8
C=CSCCS.NC/C(O)=C\S → NC/C(O)=C\SCCSCCS: 53.9 ± 0.9, -23.4 ± 0.8